Lowest calculated barriers found (gas phase, electronic energies; products apart; closed-shell steps only; from a machine-learned potential)

# CC[C@@H](S)[C@H](C)[SiH3]
- CC[C@H]1S[SiH2][C@H]1C.[H][H]: energy change 6.0 ± 0.5 kcal/mol; barrier 54.2 ± 0.5 kcal/mol  (loss of hydrogen)
- CC/C=C(/C)[SiH3].S: energy change 18.4 ± 0.5 kcal/mol; barrier 64.5 ± 0.5 kcal/mol  (loss of hydrogen sulfide)
- C/C=C\C(C)[SiH3].S: energy change 19.3 ± 0.5 kcal/mol; barrier 66.1 ± 0.5 kcal/mol  (loss of hydrogen sulfide)
- CCC(CC)S[SiH3]: energy change -16.5 ± 0.5 kcal/mol; barrier 70.5 ± 0.5 kcal/mol
- CCC=S.CC[SiH3]: energy change 20.6 ± 0.5 kcal/mol; barrier 75.9 ± 0.5 kcal/mol
- CCC(S)CC[SiH3]: energy change -1.1 ± 0.5 kcal/mol; barrier 92.7 ± 0.5 kcal/mol

# CC/C(C)=N/C=C(N)N
- CC/C(C)=N/C=C(\[NH-])[NH3+]: energy change 45.4 ± 0.6 kcal/mol; barrier 56.6 ± 0.6 kcal/mol  ([1,3] hydrogen shift)

# C=C/N=N/C1CC1
- C1=NN(C2CC2)C1: energy change 12.8 ± 0.5 kcal/mol; barrier 40.8 ± 0.5 kcal/mol  (ring closure (ring of 4))
- C=C/C=N\NC=C: energy change -7.4 ± 0.5 kcal/mol; barrier 55.7 ± 0.5 kcal/mol
- C=C=NNC1CC1: energy change 14.9 ± 0.5 kcal/mol; barrier 68.9 ± 0.5 kcal/mol  ([1,3] hydrogen shift)
- C/C=N\N=C1CC1: energy change 7.1 ± 0.5 kcal/mol; barrier 70.3 ± 2.1 kcal/mol  ([1,5] hydrogen shift)

# CSC(C)SC=N
- C=CSC.NC=S: energy change 13.6 ± 0.5 kcal/mol; barrier 51.1 ± 0.5 kcal/mol
- CSC(C)S.[C-]#[NH+]: energy change 26.9 ± 0.5 kcal/mol; barrier 60.6 ± 0.5 kcal/mol
- C=CSC.N=CS: energy change 24.6 ± 0.5 kcal/mol; barrier 60.9 ± 0.5 kcal/mol
- C#N.CSC(C)S: energy change 11.7 ± 0.5 kcal/mol; barrier 64.0 ± 0.5 kcal/mol  (loss of hydrogen cyanide)
- CCSC.N=C=S: energy change 3.7 ± 0.5 kcal/mol; barrier 70.1 ± 2.1 kcal/mol